Easiest reactions found, calculated (electronic energies, gas phase; reactants and products apart)

reaction, reaction energy, barrier (kcal/mol)
C#CCCBr.C=CC(=C)C -> CC1=CCC=C(CCBr)C1 | -59.5 ± 0.7 | 26.0 ± 0.7
CC(CS)OC(=N)CN -> C=CCS.NCC(N)=O | 6.5 ± 0.6 | 52.0 ± 0.6
CC(CS)OC(=N)CN -> C/C=C/S.N=C(O)CN | 16.7 ± 0.6 | 68.1 ± 0.6
CC(CS)OC(=N)CN -> C[C@H](CS)O[C@]1(N)CN1 | 24.3 ± 0.6 | 78.8 ± 0.7
CC(CS)OC(=N)CN -> CC(O)CS.N=C=CN | 41.5 ± 0.6 | 91.6 ± 0.6
CC(CS)OC(=N)CN -> C=N.CC(CS)OC=N | 27.5 ± 0.6 | 112.3 ± 0.6
C/N=C(\C)C(=O)NCCl -> C=NC(=O)/C(C)=N/C.Cl | 32.4 ± 0.6 | 41.2 ± 0.7
C/N=C(\C)C(=O)NCCl -> C=N/C(C)=C(/O)NCCl | 22.7 ± 0.6 | 94.6 ± 0.7
Cl/C=C(/Br)C1CN1 -> C=[NH+][CH-]/C(Br)=C\Cl | 11.1 ± 0.6 | 40.1 ± 0.5
Cl/C=C(/Br)C1CN1 -> C=N/C=C(/Br)CCl | -14.1 ± 0.5 | 74.6 ± 0.5
Cl/C=C(/Br)C1CN1 -> Cl/C=C1\NC1CBr | 4.7 ± 0.5 | 76.8 ± 0.5
Cl/C=C(/Br)C1CN1 -> Br.ClC=C=C1CN1 | 40.2 ± 0.5 | 79.8 ± 2.1